[1,4] hydrogen shift: 6 computed examples (electronic energies, gas phase; closed-shell steps only)

barrier, reaction energy in eV
- CCC(=C=S)NO → CC/C(C=S)=[NH+]/[O-]: 1.31 ± 0.09, -0.59 ± 0.02
- CC=C=C(C)N(N)OCC → C/C=C\[C-](C)[N+](=N)OCC: 1.51 ± 0.03, -0.03 ± 0.03
- C=C=C(NCC)OC → C=C[C-](NCC)[O+]=C: 1.77 ± 0.02, 1.16 ± 0.09
- CC/C=C(/N)C(F)[SiH3] → CCCC(=[NH2+])C(F)[SiH2-]: 2.07 ± 0.02, 1.06 ± 0.03
- CN1CC(F)=C1CO → C=[N+]1CC(F)[C-]1CO: 2.86 ± 0.02, 0.52 ± 0.02
- CCN=C=NC#CF → C/C=N\[C]NC#CF: 3.10 ± 0.02, 1.16 ± 0.02